Calculated barriers (gas phase, no zero-point energy; from a machine-learned potential, ±0.02 eV)

reactant: FC1=N[C:1](F)(Br)[CH2:2]1
product: FC(/N=[C:1](/F)Br)=[CH2:2]
bonds: broken C1-C2
barrier: 1.66 eV

reactant: F[C:1]1=N[C:2](Br)([F:3])C1
product: F[C:1]1([F:3])C[C:2](Br)=N1
bonds: broken C2-F3; formed C1-F3
barrier: 2.76 eV